Calculated reaction path (gas phase, electronic energies; from a machine-learned potential, ±1.3 kcal/mol)

CC1=CC=C=C1 → CC1=CC#CC1 ([1,5] hydrogen shift)

12
reactant, positions in Å
C -1.0 0.3 -1.4
C -0.1 0.1 -0.2
C 0.3 -1.1 0.3
C 1.2 -0.7 1.5
C 1.2 0.7 1.6
C 0.4 1.2 0.6
H -2.0 0.7 -1.1
H -1.3 -0.7 -1.8
H -0.6 0.9 -2.1
H 0.1 -2.1 0.0
H 1.7 -1.4 2.1
H 0.2 2.3 0.4

12
transition state, 50.1 kcal/mol above the reactant
C -0.7 0.2 -1.5
C -0.1 0.1 -0.1
C 0.1 -1.1 0.6
C 0.7 -0.6 1.9
C 0.7 0.7 1.9
C 0.3 1.2 0.7
H -1.7 0.5 -1.4
H -0.7 -0.8 -1.9
H -0.1 0.9 -2.1
H -0.2 -2.1 0.4
H 1.4 -1.1 1.0
H 0.3 2.3 0.4

12
product, 11.3 kcal/mol relative to the reactant
C -0.4 0.2 -1.5
C 0.0 0.2 -0.1
C 0.1 -1.1 0.7
C 0.6 -0.5 2.1
C 0.7 0.7 2.0
C 0.4 1.2 0.7
H -1.4 -0.2 -1.6
H 0.2 -0.4 -2.1
H -0.4 1.2 -1.9
H -0.8 -1.6 0.8
H 0.8 -1.8 0.3
H 0.4 2.3 0.4

Bond lengths, start to saddle to product (Å; atoms in order): C4-H11 1.08, 1.27, 2.17; C3-H11 2.27, 1.35, 1.09


C[C@@]1(F)ONC[C@H](N)S1 → CC(F)(S)ONCC=N

18
reactant, positions in Å
C 1.5 0.4 -2.2
C 0.7 0.3 -1.0
F 1.0 1.5 -0.2
O -0.7 0.4 -1.3
N -1.6 0.5 -0.2
C -1.5 -0.7 0.6
C -0.2 -0.9 1.3
N 0.0 0.0 2.3
S 1.1 -1.1 0.0
H 1.3 1.3 -2.7
H 1.2 -0.5 -2.8
H 2.5 0.3 -2.0
H -1.3 1.3 0.3
H -1.8 -1.5 -0.1
H -2.3 -0.5 1.3
H -0.3 -1.9 1.7
H 0.3 0.9 1.9
H 0.8 -0.3 2.9

18
transition state, 49.5 kcal/mol above the reactant
C 1.4 0.6 -2.5
C 0.9 0.6 -1.1
F 1.0 1.9 -0.5
O -0.5 0.5 -1.3
N -1.3 0.6 -0.1
C -1.5 -0.7 0.6
C -0.8 -1.1 1.8
N 0.0 -0.4 2.5
S 1.6 -0.6 0.0
H 1.0 1.4 -3.0
H 1.3 -0.4 -2.9
H 2.5 0.8 -2.4
H -0.8 1.3 0.5
H -1.5 -1.5 -0.2
H -2.6 -0.7 1.0
H -1.0 -2.1 2.2
H 0.6 0.3 2.0
H 0.5 -0.8 3.3

18
product, 19.4 kcal/mol relative to the reactant
C 1.2 0.8 -2.6
C 0.8 0.7 -1.1
F 1.1 2.0 -0.5
O -0.5 0.5 -1.1
N -1.1 0.5 0.2
C -1.4 -0.9 0.6
C -1.1 -1.1 2.0
N -0.3 -0.3 2.7
S 1.8 -0.5 -0.2
H 0.6 1.5 -3.1
H 1.1 -0.2 -3.0
H 2.3 1.1 -2.6
H -0.5 0.9 0.9
H -0.8 -1.6 0.0
H -2.4 -1.1 0.4
H -1.5 -2.0 2.5
H 1.4 -0.2 1.0
H -0.2 -0.6 3.6

Bond lengths, start to saddle to product (Å; atoms in order): C7-S9 1.84, 2.92, 3.75; N8-H17 1.01, 1.03, 2.42; S9-H17 2.89, 2.33, 1.34